Partners for C=CCCOC: lowest computed barriers found (electronic energies, gas phase; relative to separate molecules; closed-shell steps only; ±0.5 kcal/mol)

| partner | products | barrier (kcal/mol) | reaction energy (kcal/mol) |
|---|---|---|---|
| hydroxyborane | COCCC(C)BO | 16.6 | -34.2 |
| cyclopentadiene | COCC[C@@H]1C[C@@H]2C=C[C@H]1C2 | 18.8 | -28.1 |
| 1-methoxybutadiene | COCC[C@@H]1CC=C[C@@H](OC)C1 | 30.7 | -40.8 |
| N,N-dimethylvinylamine | COC/C=C/CCCN(C)C | 40.1 | -18.7 |
| hydrogen fluoride | COCCC(C)F | 41.0 | -18.0 |
| dimethylamine | COCCC(C)N(C)C | 46.8 | -20.3 |
| silane | COCCC(C)[SiH3] | 53.5 | -29.5 |
| trimethylphosphine | C=CCCOP(C)(C)(C)C | 70.8 | -5.2 |